Computed barriers and reaction energies (gas phase, no zero-point energy; products apart; closed-shell steps only)

CO[C@H:3]1C[C@@H:2]1C#[C:1]C → CO[CH:3]1C[CH:2]=C=[C:1]1C ([1,3] shift of a group): broken C2-C3; formed C1-C3; activation energy 249 ± 8 kJ/mol, ΔE = 98 ± 1 kJ/mol

CC#C[C@H:1]1[CH2:2][C@@H:3]1OC → CC#C[CH2:1]/[CH:2]=[CH:3]/OC (rearrangement): broken C1-C3, C2-H4; formed C1-H4; activation energy 270 ± 8 kJ/mol, ΔE = -36 ± 1 kJ/mol

CC#C[C@H:1]1[CH2:2][C@@H:3]1[O:4]C → CC#C[CH:1]([CH:3]=[CH2:2])[O:4]C (rearrangement): broken C1-C2, C3-O4; formed C1-O4; activation energy 287 ± 8 kJ/mol, ΔE = -12 ± 1 kJ/mol

CO[C@H:3]1C[C@@H:2]1C#[C:1]C → CO[C:3]C[CH:2]=C=[CH:1]C (rearrangement): broken C2-C3, C3-H4; formed C1-H4; activation energy 317 ± 1 kJ/mol, ΔE = 151 ± 1 kJ/mol

CO[C@@H]1[C@@H:2](C#C[CH3:1])[CH2:3]1 → COC([CH:2]=C=C=[CH2:1])[CH3:3] (rearrangement): broken C1-H4, C2-C3; formed C3-H4; activation energy 321 ± 1 kJ/mol, ΔE = 8 ± 1 kJ/mol

CO[C@H:3]1C[C@@H:2]1C#C[CH3:1] → CO[CH2:3]C[CH:2]=C=C=[CH2:1] (rearrangement): broken C1-H4, C2-C3; formed C3-H4; activation energy 347 ± 2 kJ/mol, ΔE = 19 ± 1 kJ/mol

---

C[C@@]1(N)C(=S)C[NH:1][C@H:2]1[OH:3] → CC(N)(C(=S)C[NH2:1])[CH:2]=[O:3] (rearrangement): broken N1-C2, O3-H4; formed N1-H4; activation energy 162 ± 3 kJ/mol, ΔE = 44 ± 3 kJ/mol

C[C@@]1(N)C(=S)C[NH:1][C@H:2]1[OH:3] → CC1(N)C(=S)C[N:1]=[CH:2]1.[OH2:3] (loss of water): broken N1-H4, C2-O3; formed O3-H4; activation energy 227 ± 3 kJ/mol, ΔE = 42 ± 3 kJ/mol

C[C@@]1(N)[C:1](=S)CN[C@H:2]1O → C[C@@]1(N)[C@@H:1]([S-])C[NH+]=[C:2]1O (hydrogen shift): broken C2-H3; formed C1-H3; activation energy 251 ± 3 kJ/mol, ΔE = 101 ± 3 kJ/mol

---

C/[N:1]=[CH:2]/C(=O)/C(Cl)=N\[NH2:3] → C[NH:1][CH:2]1C(=O)C(Cl)=N[NH:3]1 (rearrangement): broken N3-H4; formed N1-H4, C2-N3; activation energy 129 ± 3 kJ/mol, ΔE = -54 ± 3 kJ/mol

C/N=[CH:1]/[C:2](=O)/C(Cl)=N\N → C[N+]#[C-:1].N/N=C(/Cl)[CH:2]=O (fragmentation): broken C1-C2, C1-H3; formed C2-H3; activation energy 301 ± 3 kJ/mol, ΔE = 84 ± 3 kJ/mol

C/N=[CH:1]/[C:2](=O)/[C:3](Cl)=N\[NH2:4] → C/N=[CH:1]/[C:3](Cl)(N=[NH:4])[CH:2]=O (rearrangement): broken C1-C2, N4-H5; formed C1-C3, C2-H5; activation energy 332 ± 9 kJ/mol, ΔE = 52 ± 3 kJ/mol

N/N=C(/Cl)C(/C=N/[CH3:1])=[O:2] → N/N=C(Cl)\C(=C/N=[CH2:1])[OH:2] ([1,5] hydrogen shift): broken C1-H3; formed O2-H3; activation energy 375 ± 3 kJ/mol, ΔE = 33 ± 3 kJ/mol

---

CC[N:1]1[C:2](=O)[CH:3]1[Br:4] → CC/[N:1]=[CH:3]/[C:2](=O)[Br:4] (rearrangement): broken N1-C2, C3-Br4; formed C2-Br4; activation energy 114 ± 2 kJ/mol, ΔE = -96 ± 2 kJ/mol

C[CH2:1][N:2]1C(=O)[CH:3]1Br → C/[CH:1]=[N:2]/C(=O)[CH2:3]Br (rearrangement): broken C1-H4, N2-C3; formed C3-H4; activation energy 187 ± 2 kJ/mol, ΔE = -119 ± 2 kJ/mol

BrC1C(=[O:4])[N:3]1[CH2:2][CH3:1] → BrC1C([OH:4])=[N:3]1.[CH2:1]=[CH2:2] (loss of ethylene): broken C1-H5, C2-N3; formed O4-H5; activation energy 239 ± 2 kJ/mol, ΔE = 133 ± 2 kJ/mol